[1,3] hydrogen shift, calculated (gas phase, electronic energies; closed-shell steps only; machine-learned potential)

(barrier; kJ/mol)
CC(=O)NC(F)COC(C)=O>>CC(=O)OCC(F)/N=C(\C)O  198 ± 3
CS(=O)CC(F)S>>[CH2-][S+](O)CC(F)S  221 ± 2
CC(C)(C)CC(=O)O/N=C/S(C)(=O)=O>>CC(C)(C)CC(=O)ON=C=S(C)(=O)O  246 ± 4
CS(=O)(=O)CCF>>CS(=O)(O)=CCF  253 ± 2
CS(=O)(=O)C(F)CC1CC1>>C=S(=O)(O)C(F)CC1CC1  265 ± 3
C=NOC(=O)CC#N>>C=NO/C(O)=C\C#N  270 ± 2
CS(=O)(=O)/C=N/OC(=O)CS(C)(=O)=O>>C=S(=O)(O)CC(=O)O/N=C/S(C)(=O)=O  270 ± 4
O=[N+]([O-])CCF>>[O-]/[N+](O)=C\CF  272 ± 2
CC(=O)O/N=C/CO>>CC(=O)ON/C=C/O  274 ± 2
O=[N+]([O-])CC(F)CF>>[O-]/[N+](O)=C\C(F)CF  275 ± 2
NC(=O)CC(=O)O/N=C/c1ccc(Cl)cc1>>[NH3+]/C([O-])=C\C(=O)O/N=C/c1ccc(Cl)cc1  281 ± 5
C=C/C=N\OC(=O)CS(C)(=O)=O>>C=C/C=N\OC(=O)CS(=C)(=O)O  293 ± 4
CC(=O)CC(F)CC#N>>C=C(O)CC(F)CC#N  294 ± 3
C[Si](C)(C)/C=N/OC(=O)CC1CO1>>C[Si](C)(C)/C=N/O/C(O)=C\C1CO1  295 ± 4
CP(C)CC(=O)O/N=C/[SiH3]>>CP(C)/C=C(\O)O/N=C/[SiH3]  300 ± 3
CSCC(=O)O/N=C/C(C)=O>>CS/C=C(\O)O/N=C/C(C)=O  303 ± 3
N=C1CC[C@@H]2OC[C@H]12>>NC1=CC[C@@H]2OC[C@H]12  305 ± 2
CC(=O)O/N=C/C1CC1>>C=C(O)O/N=C/C1CC1  306 ± 3
C=CC(F)CCC(C)=O>>C=CC(F)C/C=C(/C)O  307 ± 3
N=C1CC[C@@H]2OC[C@H]12>>NC1=C2COC2CC1  309 ± 2